Easiest reactions found, calculated (gas phase, electronic energies; reactants and products apart; closed-shell steps only)

CN(C)/C=N/PN

| product | barrier (kJ/mol) | reaction energy (kJ/mol) | kind |
|---|---|---|---|
| CN(C)C/N=P\N | 226 ± 2 | +16 ± 2 | [1,3] hydrogen shift |
| C/N=C/N(C)PN | 300 ± 2 | -3 ± 2 | [1,3] shift of a group |
| CN(C)/C=N/P=N.[H][H] | 341 ± 2 | +111 ± 2 | loss of hydrogen |

COC#CNO.N#COP1CS1

| product | barrier (kJ/mol) | reaction energy (kJ/mol) | kind |
|---|---|---|---|
| COC(=C=NO)C(=N)OP1CS1 | 64 ± 4 | -230 ± 4 | addition |
| COC(=C=NO)/N=C/OP1CS1 | 126 ± 4 | -196 ± 4 | addition |
| CO/C(N=C=O)=C(/CP=S)NO | 168 ± 9 | -294 ± 4 |  |

COC1=C(C)C1=S

| product | barrier (kJ/mol) | reaction energy (kJ/mol) | kind |
|---|---|---|---|
| CSC1=C(C)C1=O | 217 ± 2 | -62 ± 2 | [1,5] shift of a group |
| C=C1C(S)=C1OC | 234 ± 2 | +98 ± 2 | [1,5] hydrogen shift |
| COC1=C2SC12C | 288 ± 9 | +159 ± 2 | ring closure (ring of 3) |
| COC1=C(C)[C]S1 | 293 ± 3 | +136 ± 2 | [1,2] shift of a group |

CC[C@H]([C@H](C)CON)[C@@H](C)S

| product | barrier (kJ/mol) | reaction energy (kJ/mol) | kind |
|---|---|---|---|
| C=C[C@H](CC)[C@H](C)CON.S | 284 ± 3 | +80 ± 3 | loss of hydrogen sulfide |
| C.CC[C@@H](C=S)[C@H](C)CON | 363 ± 9 | +69 ± 3 | loss of methane |